OB(O)CF with 12 partners: lowest computed barriers found (gas phase, electronic energies; reactants and products apart; closed-shell steps only; machine-learned potential)

barrier and reaction energy in kcal/mol
boron trifluoride → OB(F)CF.OB(F)F   11.7 ± 0.6   8.6 ± 0.6
methylborane → CBOB(O)CF.[H][H]   20.1 ± 0.5   -25.3 ± 0.5
dimethylborane → CB(C)OB(O)CF.[H][H]   22.0 ± 0.6   -24.3 ± 0.6
formic acid → OB(CF)OC(O)O   24.6 ± 0.6   1.8 ± 0.6
ethanol → CCOB(O)CF.O   26.0 ± 0.6   1.5 ± 0.6
silane → OBCF.O[SiH3]   32.4 ± 0.4   12.0 ± 0.4
formonitrile oxide → O/N=C\OB(O)CF   33.6 ± 0.6   -23.3 ± 0.6
nitrone → CN(CCF)OB(O)O   35.9 ± 0.6   -42.8 ± 0.6
cyclopentadiene → OB(CF)OC1C=CCC1   48.4 ± 0.7   -9.8 ± 0.7
isoprene → C=CC(C)(C)C(F)B(O)O   51.5 ± 2.1   -21.0 ± 0.7
phosphine → O.OB(P)CF   56.7 ± 0.4   28.7 ± 0.4
hydrazine → N.NOB(O)CF   86.6 ± 2.1   16.1 ± 0.5